Computed reactions, easiest found (gas phase, no zero-point energy; reactants and products apart; closed-shell steps only)

Reactions of CC(N)(N)C(C)(Cl)NS

| product | reaction energy (kcal/mol) | barrier (kcal/mol) | kind |
|---|---|---|---|
| C/C(=N\S)C(C)(N)N.Cl | 15.8 ± 0.6 | 26.2 ± 0.6 | loss of hydrogen chloride |
| C=C(NS)C(C)(N)N.Cl | 22.1 ± 0.6 | 32.8 ± 0.6 | loss of hydrogen chloride |
| CC(=N)C(C)(Cl)NS.N | 14.9 ± 0.6 | 60.9 ± 0.6 | loss of ammonia |

Reactions of C#CC(CC)(CC)N(C)N

| product | reaction energy (kcal/mol) | barrier (kcal/mol) | kind |
|---|---|---|---|
| C=C=C(CC)CC.C=NN | 7.1 ± 0.7 | 50.3 ± 0.7 |  |
| C=C1[C@H](C)[C@]1(CC)N(C)N | 4.7 ± 0.7 | 104.3 ± 0.7 |  |

Reactions of C/C(=C\N)CP.CPC1CO1

| product | reaction energy (kcal/mol) | barrier (kcal/mol) | kind |
|---|---|---|---|
| CP[C@H]1O[C@H]1[C@H](N)[C@@H](C)CP | -21.3 ± 0.8 | 79.0 ± 0.8 | addition |

Reactions of C/C=C(\Br)N(O)C(C)C

| product | reaction energy (kcal/mol) | barrier (kcal/mol) | kind |
|---|---|---|---|
| C=CC.CC/C(Br)=N/O | 9.1 ± 0.6 | 49.8 ± 0.6 | loss of propene |
| CC(C)N1[C@H](C)[C@]1(O)Br | -23.2 ± 0.6 | 52.2 ± 2.1 |  |
| CC(C)/N=C(/Br)C(C)O | -36.8 ± 0.6 | 54.5 ± 0.6 | [1,3] shift of a group |
| C/C=C(\Br)N=O.CCC | 28.0 ± 0.6 | 103.9 ± 0.7 |  |

Reactions of C=CC1=C(C)N1.Nn1ccoc1=S

| product | reaction energy (kcal/mol) | barrier (kcal/mol) | kind |
|---|---|---|---|
| C=CC1=N[C@]1(C)[C@@H]1CN(N)C(=S)O1 | -52.6 ± 0.9 | 8.8 ± 0.9 | addition |
| C[C@]12NC1=CCS[C@]21OC=CN1N | -22.1 ± 0.9 | 28.9 ± 0.9 | [4+2] cycloaddition |
| C=C[C@]1([C@H]2COC(=S)N2N)NC1=C | -39.9 ± 0.9 | 31.8 ± 0.9 | addition |

Reactions of CCOC(NC)OC=O

| product | reaction energy (kcal/mol) | barrier (kcal/mol) | kind |
|---|---|---|---|
| CCO/C=N\C.O=CO | 11.3 ± 0.6 | 11.0 ± 0.6 | loss of formic acid |
| C/N=C/OC=O.CCO | 18.3 ± 0.6 | 63.4 ± 0.7 | loss of ethanol |
| CN[C@H]1O[C@@H](C)[C@H](O)O1 | 2.1 ± 0.6 | 90.4 ± 0.6 |  |

Reactions of CN1C(=S)C1Cl.ClC(Cl)=C1NN1

| product | reaction energy (kcal/mol) | barrier (kcal/mol) | kind |
|---|---|---|---|
| CN1[C@H](Cl)[C@@]1(S)C(Cl)(Cl)C1=NN1 | -20.5 ± 0.8 | 20.5 ± 0.8 | addition |
| CNC(Cl)C(=S)N1NC1=C(Cl)Cl | -33.2 ± 0.8 | 38.1 ± 0.9 |  |

Reactions of CC[Si@H]1C=C=C(C)C[C@@H]1C

| product | reaction energy (kcal/mol) | barrier (kcal/mol) | kind |
|---|---|---|---|
| C[C@H]1C[C@@]2(C)C=C[Si@@H]1CC2 | -36.3 ± 0.7 | 50.6 ± 0.7 |  |
| CC.CC1=C=C[SiH]=C(C)C1 | 52.2 ± 0.7 | 98.6 ± 0.7 | loss of ethane |
| CC[Si@H]1CC2=C(C)C[C@@H]1C2 | 1.0 ± 0.7 | 113.3 ± 0.8 |  |